Easiest reactions found, calculated (gas phase, no zero-point energy; relative to separate molecules; machine-learned potential, ±0.8 kcal/mol)

C/N=C1\SN(O)P1C.SSCBr

| product | barrier (kcal/mol) | reaction energy (kcal/mol) | kind |
|---|---|---|---|
| C/N=C(\SSCBr)P(C)N(O)S | 29.4 | -15.3 |  |

CB(N)C(N)O.CN(O)C(=N)F

| product | barrier (kcal/mol) | reaction energy (kcal/mol) | kind |
|---|---|---|---|
| CB(N)N[C@@](F)([C@H](N)O)N(C)O | 50.8 | -40.5 |  |